Calculated reaction energies (gas phase, electronic energies; reactants and products apart; closed-shell steps only)

C=C(C)OC(C)(F)CC

| product | reaction energy (kJ/mol) |
|---|---|
| C=C(C)O/C(C)=C\C.F | 76 ± 3 |
| C=C(C)OC(=C)CC.F | 88 ± 3 |
| C=C(F)CC.CC(C)=O | 45 ± 3 |
| C=C(C)O/C(C)=C/C.F | 82 ± 3 |
| C/C=C(/C)F.C=C(C)O | 83 ± 3 |
| C=C(C)F.CCC(C)=O | 43 ± 3 |
| CCC(C)(F)CC(C)=O | -62 ± 3 |
| C=C=C.CCC(C)(O)F | 124 ± 3 |
| C#CC.CCC(C)(O)F | 118 ± 3 |


CC(/C=C/O)CCl

| product | reaction energy (kJ/mol) |
|---|---|
| C=C(C)/C=C/O.Cl | 53 ± 2 |
| CC(CCl)CC=O | -40 ± 2 |
| CC/C=C\C(O)Cl | 7 ± 2 |
| C#CC(C)CCl.O | 112 ± 2 |


CCN(C)OCCO

| product | reaction energy (kJ/mol) |
|---|---|
| C=NCC.OCCO | -73 ± 2 |
| C/C=N\C.OCCO | -75 ± 2 |
| C=CON(C)CC.O | 32 ± 2 |
| C/C=N/C.OCCO | -90 ± 2 |
| CN(C)COCCO | -105 ± 2 |


CC(O)(F)ON1NS1

| product | reaction energy (kJ/mol) |
|---|---|
| CC(O)(F)ON=S=N | -100 ± 2 |
| CC(=O)ON1NS1.F | 21 ± 2 |
| CC(=O)F.ON1NS1 | 26 ± 2 |


CNOC(C)(C)N

| product | reaction energy (kJ/mol) |
|---|---|
| CC(C)=N.CNO | 74 ± 2 |
| C=N.CC(C)(N)O | -67 ± 2 |
| C=N.CC(C)=O.N | -37 ± 2 |
| C=C(C)ONC.N | 89 ± 2 |


C=CC(=C)S.COCN1C=CS1

| product | reaction energy (kJ/mol) |
|---|---|
| COCN1S[C@@H]2CC(S)=CC[C@@H]21 | -183 ± 4 |
| C=CC(=C)SC1CSN1COC | -96 ± 4 |


CB1OCNC(F)=C1C=O

| product | reaction energy (kJ/mol) |
|---|---|
| C=N/C(F)=C(/C=O)B(C)O | 49 ± 3 |
| CB1[OH+]CN=C(F)/C1=C\[O-] | 181 ± 3 |
| CB1OCN=C=C1C=O.F | 201 ± 3 |
| CC1OB2OCNC(F)=C21 | 31 ± 3 |


C=NC(=C=S)N/N=N/C

| product | reaction energy (kJ/mol) |
|---|---|
| C/N=N/NC1=NCC1=S | -47 ± 3 |
| CN1CN=C(C#[S+])N[N-]1 | 76 ± 9 |
| C=NC(=C=S)/N=N/NC | -11 ± 3 |


C[C@@]1(Br)CN[C@@]1(C)CF

| product | reaction energy (kJ/mol) |
|---|---|
| Br.CC1=CNC1(C)CF | 93 ± 3 |
| Br.C=C1CNC1(C)CF | 100 ± 3 |
| C=C(CF)C(C)(Br)CN | -17 ± 3 |
| C[C@@]1(Br)CN[C@@](C)(F)C1 | -124 ± 3 |


C=C[C@@](C)(N)[C@@H](C)CN=O

| product | reaction energy (kJ/mol) |
|---|---|
| C=C[C@@](C)(N)[C@@H](C)/C=N/O | -68 ± 3 |
| C=C.CC(=N)C(C)CN=O | 70 ± 3 |
| C=CC(C)=N.CCCN=O | 54 ± 3 |
| C[C@@]1(N)CCC[C@H]1CN=O | -76 ± 3 |


CCON(CN)C(C)CC

| product | reaction energy (kJ/mol) |
|---|---|
| CC/C(C)=N/CN.CCO | -88 ± 3 |
| CC/C(C)=N\CN.CCO | -86 ± 3 |
| CCC(C)/N=C\N.CCO | -117 ± 3 |
| CCOC(CC)N(C)CN | -109 ± 3 |
| C/C=N\CN.CCOCC | -40 ± 3 |


Cc1ccc(O)[nH]1

| product | reaction energy (kJ/mol) |
|---|---|
| CC1C=CC(O)=N1 | 9 ± 2 |
| CC1=NC(O)C=C1 | 54 ± 2 |
| C/C(N)=C/C=C=O | 88 ± 2 |
| Cc1ccc([OH2+])[n-]1 | 268 ± 2 |
| C=C1C=CC(O)N1 | 63 ± 2 |
| CC1C=CC(=O)N1 | -35 ± 2 |